Computed reactant, transition state and product (gas phase, no zero-point energy; machine-learned potential, ±0.03 eV)

C=N/N=C1\OCCC1(O)S → C=N/N=C1\OCCC1=S.O (loss of water)

Reactant (Å):
C -2.85 1.80 -1.49
N -2.30 1.22 -0.49
N -0.91 1.14 -0.65
C -0.37 0.20 0.03
O -1.00 -0.72 0.77
C -0.02 -1.53 1.46
C 1.24 -1.41 0.61
C 1.13 0.03 0.12
O 1.64 0.85 1.15
S 1.89 0.37 -1.49
H -2.27 2.15 -2.34
H -3.92 1.93 -1.46
H 0.12 -1.13 2.46
H -0.42 -2.54 1.51
H 2.15 -1.56 1.17
H 1.20 -2.09 -0.23
H 1.47 1.76 0.89
H 3.10 -0.02 -1.11

Transition state (Å), 1.85 eV above it:
C -2.69 2.13 -1.09
N -2.09 1.48 -0.17
N -0.76 1.21 -0.51
C -0.33 0.09 -0.11
O -1.03 -0.87 0.52
C -0.11 -1.67 1.29
C 1.20 -1.61 0.52
C 1.13 -0.29 -0.22
O 1.88 0.82 0.60
S 2.04 -0.12 -1.73
H -2.21 2.40 -2.02
H -3.72 2.41 -0.91
H -0.04 -1.24 2.28
H -0.54 -2.67 1.36
H 2.09 -1.68 1.15
H 1.25 -2.40 -0.23
H 1.28 1.59 0.53
H 2.51 0.88 -0.34

Product (Å), at 0.22 eV:
C -2.31 2.13 -0.94
N -1.27 1.75 -0.32
N -0.33 1.08 -1.10
C 0.02 -0.04 -0.60
O -0.57 -0.63 0.46
C 0.33 -1.62 1.01
C 1.19 -2.06 -0.17
C 1.15 -0.87 -1.09
O 0.59 1.46 2.07
S 2.11 -0.54 -2.34
H -2.48 1.89 -1.98
H -3.04 2.70 -0.38
H 0.91 -1.13 1.79
H -0.29 -2.41 1.43
H 2.21 -2.32 0.10
H 0.75 -2.91 -0.69
H -0.15 1.67 1.49
H 1.04 2.30 2.18

Changing bonds at start, saddle and product (Å; atoms numbered as listed): C8–O9 1.41, 1.57, 3.97; S10–H18 1.34, 1.77, 5.45; O9–H18 2.83, 1.14, 0.96


C=C(Cl)/C(=C\COC)C(C)=O → COCC1CC(Cl)=C1C(C)=O (ring closure (ring of 4))

Reactant (Å):
C -0.33 1.89 -1.15
C -0.21 0.63 -1.57
Cl -0.53 0.25 -3.24
C 0.15 -0.53 -0.73
C -0.54 -0.85 0.37
C -1.75 -0.12 0.88
O -1.42 0.90 1.80
C -0.96 0.39 3.04
C 1.37 -1.35 -1.06
C 2.40 -0.75 -1.98
O 1.52 -2.45 -0.57
H -0.62 2.68 -1.82
H -0.15 2.11 -0.11
H -0.18 -1.71 0.93
H -2.44 -0.84 1.35
H -2.27 0.37 0.06
H -1.69 -0.29 3.48
H -0.82 1.24 3.70
H -0.00 -0.13 2.93
H 2.05 -0.81 -3.01
H 2.56 0.30 -1.75
H 3.33 -1.31 -1.88

Transition state (Å), 1.68 eV above it:
C 0.19 1.79 -0.35
C 0.33 0.82 -1.36
Cl 0.12 1.20 -3.04
C 0.50 -0.41 -0.76
C -0.06 -0.21 0.53
C -1.55 -0.03 0.72
O -1.95 1.01 1.57
C -1.54 0.81 2.91
C 1.29 -1.59 -1.14
C 1.89 -1.65 -2.52
O 1.46 -2.48 -0.32
H -0.46 2.65 -0.45
H 0.96 1.85 0.40
H 0.47 -0.62 1.39
H -1.94 -0.99 1.11
H -2.01 0.16 -0.25
H -1.87 -0.17 3.28
H -2.00 1.59 3.50
H -0.45 0.87 3.01
H 1.10 -1.65 -3.26
H 2.51 -0.77 -2.70
H 2.48 -2.55 -2.61

Product (Å), at 0.02 eV:
C 0.11 1.83 -0.35
C 0.58 1.02 -1.53
Cl 1.00 1.52 -3.10
C 0.58 -0.17 -0.89
C 0.08 0.45 0.40
C -1.29 0.00 0.84
O -1.82 0.80 1.88
C -1.31 0.44 3.14
C 0.93 -1.56 -1.22
C 1.37 -1.87 -2.62
O 0.84 -2.41 -0.35
H -0.87 2.29 -0.47
H 0.82 2.56 0.03
H 0.81 0.39 1.21
H -1.26 -1.05 1.14
H -1.98 0.10 -0.01
H -1.53 -0.60 3.37
H -1.80 1.08 3.87
H -0.23 0.60 3.21
H 0.58 -1.62 -3.32
H 2.24 -1.26 -2.88
H 1.62 -2.93 -2.69

Bond lengths, start to saddle to product (Å; atoms in order): C1–C5 3.14, 2.19, 1.56


C=CCN/C=C/C → C=CCC(C)C=N ([3,3] sigmatropic shift)

Reactant (Å):
C 0.47 0.75 -1.77
C 0.07 0.83 -0.50
N -1.25 0.72 -0.04
C -1.43 0.08 1.25
C -1.01 -1.36 1.30
C -0.09 -1.84 2.13
C 1.88 1.02 -2.20
H -0.25 0.51 -2.54
H 0.78 1.07 0.29
H -1.87 0.36 -0.75
H -2.49 0.17 1.52
H -0.86 0.64 2.00
H -1.51 -2.03 0.60
H 0.42 -1.19 2.83
H 0.19 -2.89 2.13
H 2.52 1.21 -1.34
H 1.94 1.89 -2.86
H 2.30 0.17 -2.74

Transition state (Å), 1.40 eV above it:
C 0.50 0.18 -0.97
C -0.11 1.25 -0.31
N -1.42 1.30 -0.05
C -1.65 0.13 1.39
C -1.15 -1.06 0.84
C 0.21 -1.16 0.54
C 1.97 0.19 -1.26
H -0.12 -0.35 -1.69
H 0.52 1.88 0.32
H -1.92 0.74 -0.73
H -2.71 0.23 1.58
H -1.03 0.67 2.10
H -1.85 -1.71 0.31
H 0.92 -0.71 1.21
H 0.57 -2.05 0.04
H 2.52 0.72 -0.48
H 2.19 0.67 -2.21
H 2.37 -0.83 -1.31

Product (Å), at -0.36 eV:
C 0.38 0.03 -0.80
C -0.06 1.45 -0.56
N -1.12 2.02 -0.97
C -1.66 -0.50 2.05
C -1.11 -1.01 0.95
C 0.30 -0.77 0.51
C 1.80 0.02 -1.35
H -0.30 -0.42 -1.53
H 0.62 2.05 0.05
H -1.68 1.36 -1.52
H -2.69 -0.69 2.30
H -1.09 0.13 2.72
H -1.71 -1.64 0.29
H 0.85 -0.24 1.29
H 0.81 -1.72 0.35
H 2.50 0.43 -0.63
H 1.88 0.60 -2.27
H 2.12 -1.00 -1.57

Changing bonds at start, saddle and product (Å; atoms numbered as listed): N3–C4 1.46, 1.86, 3.97; C1–C6 4.71, 2.05, 1.54